Computed reactions and barriers (gas phase, electronic energies; relative to separate molecules; closed-shell steps only; from a machine-learned potential)

reactant: ClCC1=N[BH:1][CH2:2][CH2:3]S1
product: ClC/C(=N/[BH2:1])S[CH:3]=[CH2:2]
bonds: broken B1–C2, C3–H4; formed B1–H4
barrier: 35.4 ± 0.6 kcal/mol
reaction energy: 21.1 ± 0.6 kcal/mol

reactant: Cl[CH2:1]C1=[N:2]BCCS1
product: Cl/[CH:1]=C1\SCCB[NH:2]1
bonds: broken C1–H3; formed N2–H3
barrier: 53.0 ± 0.6 kcal/mol
reaction energy: -11.2 ± 0.6 kcal/mol

reactant: ClC[C:1]1=NB[CH2:2]C[S:3]1
product: ClC[C:1]#[N+]/[BH-]=[CH:2]\C[SH:3]
bonds: broken C1–S3, C2–H4; formed S3–H4
barrier: 57.5 ± 0.6 kcal/mol
reaction energy: 46.9 ± 0.6 kcal/mol

reactant: ClC[C:1]1=N[BH:2]CC[S:3]1
product: ClC[C:1]#[N+][BH-:2]1CC[S:3]1
bonds: broken C1–S3; formed B2–S3
barrier: 62.7 ± 2.1 kcal/mol
reaction energy: 22.0 ± 0.6 kcal/mol

reactant: ClC[C:1]1=N[BH:2][CH2:3][CH2:4]S1
product: ClC[CH:1](N=[BH:2])S[CH:4]=[CH2:3]
bonds: broken B2–C3, C4–H5; formed C1–H5
barrier: 64.6 ± 0.6 kcal/mol
reaction energy: 20.9 ± 0.6 kcal/mol

reactant: Cl[CH2:1][C:2]1=NBCC[S:3]1
product: Cl[CH:1]=[C:2]=NBCC[SH:3]
bonds: broken C1–H4, C2–S3; formed S3–H4
barrier: 69.5 ± 0.6 kcal/mol
reaction energy: 24.4 ± 0.6 kcal/mol

reactant: CC(S)/C=N/[OH:3].CC1(O)O[N:2]=[CH:1]1
product: C[C@@H](S)/C=N/[O:3][C@H:1]1[C@](C)(O)O[NH:2]1
bonds: broken O3–H4; formed C1–O3, N2–H4
barrier: 47.0 ± 0.8 kcal/mol
reaction energy: -11.6 ± 0.8 kcal/mol